Calculated relative energies of isomers, kcal/mol (gas phase, no zero-point energy; best shapes found; ±0.5 kcal/mol)

CSCC/N=C(\C)N < CN1CCSC1(C)N < CC(=N)N(C)CCS < CNCCSC(C)=N < C=CN(C)C(C)(N)S < C=C(N)SCCNC
0, 1, 5, 10, 16, 18

C/C=C1\CCC1Cl < C/C=C(\Cl)C1CC1 < C=CC1(CCl)CC1 < C[C@H]1[C@H](Cl)C12CC2 < CC1C=C1CCCl < CCC(Cl)C1=CC1
0, 2, 4, 18, 27, 28